Computed reactions and their energies (electronic energies, gas phase; products apart; machine-learned potential)

Reactant: NC1(CP)CNC(CO)=N1
Product: N[C@]12CN[C@](CO)(N1)PC2
Reaction energy: 2.2 ± 0.7 kcal/mol

Reactant: NC1(CP)CNC(CO)=N1
Product: C=P.NC1=NC(CO)NC1
Reaction energy: 26.6 ± 0.7 kcal/mol

Reactant: NC1(CP)CNC(CO)=N1
Product: N=C(CP)CNC(=N)CO
Reaction energy: 10.4 ± 0.7 kcal/mol

Reactant: NC1(CP)CNC(CO)=N1
Product: C=O.[C-]#[N+]C(N)(CN)CP
Reaction energy: 47.6 ± 0.7 kcal/mol

Reactant: NC1(CP)CNC(CO)=N1
Product: N.OCC1=N/C(=C\P)CN1
Reaction energy: 16.1 ± 0.7 kcal/mol

Reactant: Cc1ccc(COC(=O)OCC(N)=O)cc1
Product: Cc1ccc(COC(=O)OCC(=N)O)cc1
Reaction energy: 12.0 ± 1.1 kcal/mol

Reactant: CCSCC1=CN=NC1C
Product: CCSCc1cn[nH]c1C
Reaction energy: -26.8 ± 0.7 kcal/mol

Reactant: CCSCC1=CN=NC1C
Product: CCSCC1C=NN=C1C
Reaction energy: -3.2 ± 0.7 kcal/mol

Reactant: CCSCC1=CN=NC1C
Product: CCSCC1(C)C=NN=C1
Reaction energy: 1.4 ± 0.7 kcal/mol

Reactant: CCSCC1=CN=NC1C
Product: CCSCc1cnn(C)c1
Reaction energy: -20.4 ± 0.7 kcal/mol

Reactant: CO/C=C(\C)OC=O
Product: COC(C=O)C(C)=O
Reaction energy: -2.3 ± 0.3 kcal/mol

Reactant: CO/C=C(\C)OC=O
Product: CO/C=C(\C)O.[C-]#[O+]
Reaction energy: 8.4 ± 0.3 kcal/mol

Reactant: CO/C=C(\C)OC=O
Product: CC#COC.O=CO
Reaction energy: 32.8 ± 0.3 kcal/mol

Reactant: CO/C=C(\C)OC=O
Product: C=C1OCOC1OC
Reaction energy: 7.5 ± 0.3 kcal/mol